Calculated reactions, lowest barriers found (electronic energies, gas phase; products apart; closed-shell steps only; from a machine-learned potential)

CNC1(CN)CC1
  C=N.CNC1CC1   Ea = 106.8 ± 0.5 kcal/mol, reaction energy 25.2 ± 0.5 kcal/mol

---

O=C1CN=CC(O)O1
  O=C/C=N\CC(=O)O   Ea = 39.6 ± 0.6 kcal/mol, reaction energy 5.9 ± 0.6 kcal/mol
  C=N/C=C/O.O=C=O   Ea = 45.7 ± 0.6 kcal/mol, reaction energy 1.5 ± 0.6 kcal/mol
  O.O=c1cncco1   Ea = 57.8 ± 0.6 kcal/mol, reaction energy 9.1 ± 0.6 kcal/mol
  OC1=CN=CC(O)O1   Ea = 69.5 ± 0.6 kcal/mol, reaction energy 13.9 ± 0.6 kcal/mol

---

CN[C@@]1(CF)CS[C@]1(N)O
  CNC(CF)(CS)C(=N)O   Ea = 24.4 ± 0.7 kcal/mol, reaction energy -2.2 ± 0.7 kcal/mol
  CNC1(CF)CSC1=O.N   Ea = 36.5 ± 0.7 kcal/mol, reaction energy 2.5 ± 0.7 kcal/mol
  C=S.CN/C(CF)=C(\N)O   Ea = 66.7 ± 0.7 kcal/mol, reaction energy 30.8 ± 0.7 kcal/mol
  C=C(CF)NC.NC(O)=S   Ea = 66.9 ± 0.7 kcal/mol, reaction energy -1.3 ± 0.7 kcal/mol

---

CC(=O)CCC(=O)CCO
  CC1=CCC(O)(CCO)O1   Ea = 45.1 ± 0.5 kcal/mol, reaction energy 8.4 ± 0.4 kcal/mol
  CC1(O)CC=C(CCO)O1   Ea = 47.0 ± 0.4 kcal/mol, reaction energy 10.4 ± 0.4 kcal/mol
  C=C1CCC(O)(CCO)O1   Ea = 51.5 ± 0.4 kcal/mol, reaction energy 11.2 ± 0.4 kcal/mol
  CC(=O)CCC1(O)CCO1   Ea = 55.2 ± 0.4 kcal/mol, reaction energy 16.7 ± 0.4 kcal/mol
  C=CC(=O)CCC(C)=O.O   Ea = 59.3 ± 0.4 kcal/mol, reaction energy 14.1 ± 0.4 kcal/mol
  CC(=O)CC/C(O)=C/CO   Ea = 73.0 ± 0.4 kcal/mol, reaction energy 11.8 ± 0.4 kcal/mol
  CC(=O)C/C=C(\O)CCO   Ea = 73.8 ± 0.4 kcal/mol, reaction energy 12.4 ± 0.4 kcal/mol
  CCC(C)=O.O=C=CCO   Ea = 89.7 ± 0.4 kcal/mol, reaction energy 32.7 ± 0.4 kcal/mol
  C=O.CC(=O)CCC(C)=O   Ea = 99.1 ± 0.5 kcal/mol, reaction energy 20.7 ± 0.4 kcal/mol

---

C=C=C(CCl)C(O)OC
  CC#CCCl.COC=O   Ea = 43.0 ± 0.6 kcal/mol, reaction energy 0.9 ± 0.6 kcal/mol
  C=C=C(C=O)CCl.CO   Ea = 46.6 ± 0.6 kcal/mol, reaction energy 11.6 ± 0.6 kcal/mol
  C=C/C(=C/O)CCl.C=O   Ea = 47.9 ± 0.6 kcal/mol, reaction energy 0.8 ± 0.6 kcal/mol
  C=C/C(=C\O)CCl.C=O   Ea = 48.6 ± 0.6 kcal/mol, reaction energy 1.1 ± 0.6 kcal/mol
  C=C(Cl)C(=C)C(O)OC   Ea = 53.1 ± 0.6 kcal/mol, reaction energy -12.4 ± 0.6 kcal/mol
  C#CC(=C)C(O)OC.Cl   Ea = 53.5 ± 0.6 kcal/mol, reaction energy 18.5 ± 0.6 kcal/mol
  C#C/C(=C/OC)CCl.O   Ea = 71.2 ± 0.6 kcal/mol, reaction energy 17.4 ± 0.6 kcal/mol
  C=C=CCCl.COC=O   Ea = 72.2 ± 0.6 kcal/mol, reaction energy 2.0 ± 0.6 kcal/mol

---

O=C1C=COCO1
  C=O.O=C=CC=O   Ea = 38.6 ± 0.3 kcal/mol, reaction energy 34.7 ± 0.3 kcal/mol
  OC1=C=COCO1   Ea = 73.7 ± 0.3 kcal/mol, reaction energy 57.8 ± 0.3 kcal/mol
  O=C=CCOC=O   Ea = 74.7 ± 0.3 kcal/mol, reaction energy 8.7 ± 0.3 kcal/mol